Easiest reactions found, calculated (gas phase, electronic energies; closed-shell steps only; machine-learned potential)

{
  "reactant": "CNCP1OC[C@H](C)[C@H]1C",
  "reactions_kj_mol": [
    {
      "product": "C[C@H]1CN(C)CP(O)[C@@H]1C",
      "barrier": 259,
      "reaction_energy": -50,
      "error": 3
    },
    {
      "product": "C=P1(NC)OCC(C)C1C",
      "barrier": 309,
      "reaction_energy": -4,
      "error": 4,
      "type": "[1,2] shift of a group"
    },
    {
      "product": "CCC(C)CO/P=C\\NC",
      "barrier": 329,
      "reaction_energy": 53,
      "error": 9
    },
    {
      "product": "CNC/P=C(/C)C(C)CO",
      "barrier": 336,
      "reaction_energy": 119,
      "error": 3
    },
    {
      "product": "C=C(C)C(C)P(O)CNC",
      "barrier": 351,
      "reaction_energy": 31,
      "error": 3
    }
  ]
}